Calculated reactions, lowest barriers found (gas phase, electronic energies; products apart; closed-shell steps only)

Reactant: CCC1=CC1(O)CBr
Product: CC/C=C/C(=O)CBr
Barrier: 39.6 ± 0.6 kcal/mol
Reaction energy: -36.8 ± 0.6 kcal/mol

Reactant: CCC1=CC1(O)CBr
Product: C=C(CC)C(=O)CBr
Barrier: 40.7 ± 0.6 kcal/mol
Reaction energy: -36.4 ± 0.6 kcal/mol

Reactant: CCC1=CC1(O)CBr
Product: CCC1=CC/1=C\Br.O
Barrier: 63.0 ± 0.6 kcal/mol
Reaction energy: +22.3 ± 0.6 kcal/mol

Reactant: CCC1=CC1(O)CBr
Product: C/C=C1C=C/1CBr.O
Barrier: 66.4 ± 0.6 kcal/mol
Reaction energy: +25.1 ± 0.6 kcal/mol

Reactant: CCC1=CC1(O)CBr
Product: CBr.CCC1=CC1=O
Barrier: 80.7 ± 0.6 kcal/mol
Reaction energy: +10.5 ± 0.6 kcal/mol

Reactant: C/C=C\CC1CN1N
Product: CC[C@@H]1C[C@H]2CN2N1
Barrier: 61.4 ± 0.6 kcal/mol
Reaction energy: -13.2 ± 0.6 kcal/mol

Reactant: C/C=C\CC1CN1N
Product: C/C=C\CC1[CH-]N1[NH3+]
Barrier: 68.4 ± 0.6 kcal/mol
Reaction energy: +67.5 ± 0.6 kcal/mol

Reactant: C/C=C\CC1CN1N
Product: C/C=C\C=C/CNN
Barrier: 70.7 ± 0.6 kcal/mol
Reaction energy: -12.0 ± 0.6 kcal/mol

Reactant: C/C=C\CC1CN1N
Product: C=CCC.NN1C=C1
Barrier: 82.8 ± 0.6 kcal/mol
Reaction energy: +62.0 ± 0.6 kcal/mol

Reactant: C=C/C(=N\O)C(C)(C)N
Product: C/C=C(\N=O)C(C)(C)N
Barrier: 36.7 ± 0.6 kcal/mol
Reaction energy: +13.4 ± 0.6 kcal/mol

Reactant: C=C/C(=N\O)C(C)(C)N
Product: C=CC1(NO)NC1(C)C
Barrier: 68.5 ± 2.1 kcal/mol
Reaction energy: +22.8 ± 0.6 kcal/mol